Easiest reactions found, calculated (gas phase, electronic energies; relative to separate molecules; machine-learned potential)

Reactions of BC(F)CN.O=NC1=C(F)SN1

| product | reaction energy (kcal/mol) | barrier (kcal/mol) |
|---|---|---|
| O/N=C1/NS[C@@]1(F)[C@H]1[NH2+][BH2-][C@@H]1F | -58.8 ± 0.8 | 32.3 ± 2.2 |